Calculated reaction path (gas phase, electronic energies; ±0.5 kcal/mol)

CB[C@@H]1C(F)=CCO[C@H]1C → BC.CC1=CC(F)=CCO1

Reactant (Å):
C -0.3 1.2 -2.8
B 0.1 1.2 -1.2
C -0.4 0.0 -0.3
C -1.3 0.6 0.8
F -2.2 1.4 0.3
C -1.2 0.3 2.1
C -0.2 -0.7 2.6
O 0.3 -1.5 1.5
C 0.8 -0.7 0.4
C 1.5 -1.6 -0.5
H 0.5 1.7 -3.4
H -0.6 0.3 -3.2
H -1.2 1.9 -2.8
H 0.7 2.0 -0.7
H -1.0 -0.8 -0.8
H -1.8 0.8 2.8
H -0.6 -1.4 3.3
H 0.6 -0.2 3.1
H 1.4 0.1 0.8
H 0.9 -2.4 -0.9
H 1.9 -1.0 -1.4
H 2.4 -2.0 -0.0

Transition state (Å), 22.9 kcal/mol above it:
C 0.9 1.1 -2.2
B 0.6 0.9 -0.6
C -0.8 -0.0 -0.4
C -1.8 0.5 0.6
F -2.9 0.9 0.1
C -1.5 0.5 1.9
C -0.2 -0.0 2.3
O 0.3 -1.0 1.5
C 0.2 -0.9 0.2
C 0.7 -2.0 -0.6
H 1.9 1.7 -2.3
H 0.9 0.2 -2.8
H 0.1 1.8 -2.6
H 0.6 1.8 0.1
H -1.2 -0.3 -1.3
H -2.2 0.8 2.6
H -0.2 -0.5 3.3
H 0.6 0.8 2.4
H 1.5 0.2 -0.2
H 0.1 -2.9 -0.5
H 0.8 -1.8 -1.7
H 1.7 -2.3 -0.3

Product (Å), at 20.7 kcal/mol:
C 1.1 1.1 -2.1
B 0.9 1.1 -0.6
C -0.9 -0.0 -0.3
C -1.8 0.6 0.7
F -2.9 1.2 0.2
C -1.5 0.5 2.0
C -0.2 -0.2 2.3
O 0.1 -1.3 1.4
C -0.1 -1.0 0.1
C 0.6 -2.0 -0.7
H 2.0 1.7 -2.3
H 1.4 0.1 -2.5
H 0.3 1.5 -2.7
H 0.4 2.0 -0.1
H -1.2 -0.0 -1.4
H -2.2 0.9 2.7
H -0.3 -0.7 3.3
H 0.6 0.5 2.3
H 1.7 0.5 0.1
H 0.3 -3.0 -0.4
H 0.3 -1.9 -1.8
H 1.7 -2.0 -0.6

Changing bonds at start, saddle and product (Å; atoms numbered as listed): B2–C3 1.58, 1.73, 2.10; C9–H19 1.10, 1.75, 2.37; B2–H19 2.67, 1.25, 1.20


CC(Cl)C(=O)[O-] → C=CC(=O)O.[Cl-] (loss of chloride)

Reactant (Å):
C 0.9 0.5 0.5
C 0.0 -0.5 -0.3
C -1.5 -0.0 -0.3
O -1.9 0.6 -1.3
O -2.0 -0.3 0.8
Cl 0.8 -0.7 -1.9
H 0.8 1.4 0.0
H 0.5 0.5 1.5
H 1.9 0.1 0.6
H 0.1 -1.5 0.2

Transition state (Å), 35.5 kcal/mol above it:
C 0.9 0.3 0.7
C 0.2 -0.4 -0.4
C -1.3 -0.1 -0.4
O -2.1 -0.3 -1.3
O -1.6 0.4 0.8
Cl 0.8 -0.2 -2.2
H 1.1 1.4 0.4
H -0.6 0.4 1.2
H 1.8 -0.1 1.0
H 0.3 -1.5 -0.3

Product (Å), at 0.1 kcal/mol:
C 0.8 0.1 -0.2
C -0.5 -0.3 -0.4
C -1.6 -0.0 0.5
O -2.7 -0.5 0.4
O -1.3 0.7 1.6
Cl 3.5 -0.4 -2.2
H 1.1 0.7 0.6
H -0.4 1.0 1.6
H 1.6 -0.2 -0.9
H -0.8 -0.9 -1.2

Changing bonds at start, saddle and product (Å; atoms numbered as listed): C1–H8 1.09, 1.59, 2.35; C2–Cl6 1.81, 1.92, 4.35; O5–H8 2.71, 1.11, 0.96


CC(=N)[O-].OO → C=C(N)[O-].OO

Reactant (Å):
C 0.4 1.4 -0.5
C -0.8 0.9 0.4
O -1.6 1.7 0.9
N -0.8 -0.5 0.6
H -0.1 1.9 -1.3
H 1.0 0.5 -0.9
H 1.0 2.0 0.1
H -1.6 -0.6 1.2
H 0.8 -1.5 0.7
O 1.3 -2.1 0.2
O 0.5 -2.3 -1.0
H -0.2 -1.6 -0.7

Transition state (Å), 24.8 kcal/mol above it:
C 0.5 1.1 -0.2
C -0.7 0.7 0.5
O -1.9 1.0 0.3
N -0.4 -0.3 1.5
H 0.3 1.9 -0.9
H 1.0 -0.1 -0.7
H 1.3 1.3 0.4
H -1.3 -0.8 1.7
H 0.3 -1.0 1.1
O 1.3 -1.3 -1.0
O 0.0 -1.7 -1.5
H -0.5 -0.9 -1.5

Product (Å), at 15.1 kcal/mol:
C 0.7 1.0 0.0
C -0.3 0.4 0.6
O -1.5 0.1 0.1
N -0.1 -0.1 2.0
H 0.6 1.5 -0.9
H 0.7 -0.6 -1.3
H 1.7 1.2 0.6
H -0.7 -0.9 2.1
H 0.8 -0.3 2.2
O 0.3 -1.3 -1.9
O -0.9 -0.6 -2.3
H -1.3 -0.3 -1.4

Bond lengths, start to saddle to product (Å; atoms in order): C1–H6 1.09, 1.40, 2.11; H9–O10 0.99, 2.36, 4.24; N4–H9 1.84, 1.01, 1.01; H6–O10 2.90, 1.23, 0.98